Lowest calculated barriers found (gas phase, no zero-point energy; relative to separate molecules; products apart, ions in contact; closed-shell steps only)

# C=C1CCN=C1C(C)=O
* C=C1CC=[NH+]/C1=C(\C)[O-], ΔE = 22.1 ± 0.7 kcal/mol, barrier 65.4 ± 0.7 kcal/mol
* CC(=O)C1=C(C)CC=N1, ΔE = -4.6 ± 0.6 kcal/mol, barrier 74.5 ± 0.7 kcal/mol
* C=NC(C(C)=O)=C1CC1, ΔE = 40.4 ± 0.6 kcal/mol, barrier 75.8 ± 0.7 kcal/mol
* C=C1CC=N/C1=C(\C)O, ΔE = 7.3 ± 0.6 kcal/mol, barrier 89.2 ± 0.6 kcal/mol
* C=C=C(/N=C\C)C(C)=O, ΔE = 33.1 ± 0.6 kcal/mol, barrier 103.1 ± 0.6 kcal/mol

# CC[SiH2]C/C(C)=C/CN
* C=CC(=C)C[SiH2]CC.N, ΔE = 11.3 ± 0.6 kcal/mol, barrier 51.5 ± 0.7 kcal/mol
* CC[SiH2]C/C(C)=[C-]/C[NH3+], ΔE = 70.2 ± 0.7 kcal/mol, barrier 70.7 ± 0.6 kcal/mol
* C=C(C)/C=C\N.CC[SiH3], ΔE = 23.4 ± 0.6 kcal/mol, barrier 82.0 ± 0.6 kcal/mol
* C=C(C)C[SiH2]CC.C=N, ΔE = 21.1 ± 0.6 kcal/mol, barrier 101.2 ± 0.6 kcal/mol

# C#CCC(CC)C(C)C
* C/C=C/C(C)C.C=C=C, ΔE = 21.6 ± 0.4 kcal/mol, barrier 61.2 ± 0.4 kcal/mol
* C/C=C\C(C)C.C=C=C, ΔE = 22.8 ± 0.4 kcal/mol, barrier 63.0 ± 0.4 kcal/mol
* C=C1CCC(C(C)C)C1, ΔE = -29.8 ± 0.4 kcal/mol, barrier 80.1 ± 0.4 kcal/mol
* C#C.C=C(CC)C(C)C, ΔE = 26.0 ± 0.4 kcal/mol, barrier 108.9 ± 0.4 kcal/mol

# C=C(ONS)PN
* CC(=O)PN.N=S, ΔE = -16.8 ± 2.1 kcal/mol, barrier 25.8 ± 0.5 kcal/mol
* C=C(O)PN.N=S, ΔE = -5.1 ± 2.1 kcal/mol, barrier 43.9 ± 0.5 kcal/mol
* C=C(O)[P-]N.N=[SH+], ΔE = 1.8 ± 2.1 kcal/mol, barrier 44.7 ± 2.1 kcal/mol
* CC1(ONS)NP1, ΔE = 8.8 ± 0.5 kcal/mol, barrier 64.5 ± 0.5 kcal/mol

# CBC(C)=N.OCC1(F)CN1
* CNC(F)(CO)B(C)C(C)=N, ΔE = -38.7 ± 0.8 kcal/mol, barrier 36.1 ± 0.8 kcal/mol

# C=CB(C#CCBr)P(=[NH2+])=C[O-]
* CC1B(P(=[NH2+])=C[O-])C1=C=CBr, ΔE = 33.0 ± 0.8 kcal/mol, barrier 60.5 ± 0.8 kcal/mol
* C/C=[B-](\C#CCBr)P(#[NH+])C=O, ΔE = 34.1 ± 0.8 kcal/mol, barrier 62.1 ± 2.1 kcal/mol

# C=C[SiH2]N
* [CH-]1C[NH2+][SiH2]1, ΔE = 60.7 ± 0.3 kcal/mol, barrier 65.5 ± 0.3 kcal/mol
* C/C=[SiH]/N, ΔE = 19.2 ± 0.3 kcal/mol, barrier 67.4 ± 0.3 kcal/mol
* N[SiH]1CC1, ΔE = 9.7 ± 0.3 kcal/mol, barrier 71.4 ± 2.0 kcal/mol
* C=C.N=[SiH2], ΔE = 53.3 ± 0.3 kcal/mol, barrier 78.6 ± 0.3 kcal/mol
* C=C[SiH]=N.[H][H], ΔE = 53.3 ± 0.3 kcal/mol, barrier 79.6 ± 0.3 kcal/mol
* CC1N[SiH2]1, ΔE = 28.1 ± 0.3 kcal/mol, barrier 82.7 ± 0.3 kcal/mol
* N[SiH]1C=C1.[H][H], ΔE = 46.2 ± 0.3 kcal/mol, barrier 89.7 ± 0.3 kcal/mol

# C/C=C\CC#CN(C)C
* C=C[C@H]1C[C@@H]1[C]N(C)C, ΔE = 17.6 ± 0.7 kcal/mol, barrier 50.9 ± 0.6 kcal/mol
* C=CC1C/C1=C\N(C)C, ΔE = -1.3 ± 0.6 kcal/mol, barrier 51.5 ± 0.7 kcal/mol
* C/C=C\C=C/[C]N(C)C, ΔE = 6.3 ± 0.6 kcal/mol, barrier 61.7 ± 0.7 kcal/mol
* C/C=C1\C\C1=C\N(C)C, ΔE = 3.1 ± 0.6 kcal/mol, barrier 84.2 ± 0.6 kcal/mol